Isomers by computed energy, eV (gas phase, no zero-point energy; best shapes found; machine-learned potential)

isomer,energy
CC1(C)CC=CCC(=O)C1O,0.00
C=C(C)/C(O)=C1/CCC(C)O1,0.70 ± 0.02
C=C(C)[C@@H](O)C1=CC[C@H](C)O1,0.87 ± 0.02
C=C(C)[C@@H](O)[C@@H]1CC=CCO1,0.96 ± 0.02
C=CCCC(=O)C(O)C(=C)C,0.96 ± 0.02
C=CCC[C@@]1(O)O[C@@H]1C(=C)C,1.58 ± 0.02

isomer,energy
O=C(CCl)C(O)CO,0.00
O=CC(O)(CO)CCl,0.12 ± 0.02
OC/C(O)=C(\O)CCl,0.42 ± 0.02
O[C@@H]1CO[C@@]1(O)CCl,0.55 ± 0.02
OCC(O)/C(O)=C\Cl,0.61 ± 0.02
OC[C@@H]1O[C@]1(O)CCl,0.83 ± 0.02

isomer,energy
C=C1COC(C)C(C)=N1,0.00
C=C(C)C1CC(=N)CO1,0.16 ± 0.03
C=C1CCOCC(=C)N1,0.46 ± 0.03
CC1=N[C@@]2(C)C[C@H]2OC1,0.55 ± 0.03
C=C1CO[C@@H]2C[C@]2(C)N1,0.83 ± 0.03
C=C(N)COC1CC1=C,1.94 ± 0.03
CC(=N)COC1C=C1C,1.99 ± 0.03
C=C(CO)NC1(C)C=C1,2.27 ± 0.03
C=C1CO[C@@H]2[CH-][C@]2(C)[NH2+]1,3.87 ± 0.03
C=C=N[C@@]1(C)C[C@H]1[OH+][CH2-],5.45 ± 0.03

isomer,energy
CC(=O)OCC(F)F,0.00
CC(=O)C(O)C(F)F,0.38 ± 0.02
C=C(O)C(O)C(F)F,0.93 ± 0.02
C/C(O)=C(\O)C(F)F,0.93 ± 0.02
CC(=O)[OH+][CH-]C(F)F,3.56 ± 0.02

isomer,energy
CC(=O)C(O)C(C)=O,0.00
CC(=O)OC/C=C/O,0.23 ± 0.01
CC(=O)C(O)CC=O,0.28 ± 0.01
CC(=O)/C(O)=C/CO,0.43 ± 0.01
CC(=O)[C@@H](O)[C@@H]1CO1,1.24 ± 0.01
CC(=O)[C@H]1OC[C@@H]1O,1.26 ± 0.01
C/C(O)=C(\O)C1CO1,1.73 ± 0.01
C=C(O)[C@@H](O)[C@@H]1CO1,1.73 ± 0.01

isomer,energy
C[Si@@H](Cl)[C@H](N)N(C=O)CN,0.00
NCN(C=O)C(N)C[SiH2]Cl,0.34 ± 0.03
NCN1CO[Si@@H](CCl)[C@H]1N,1.19 ± 0.03
NCN(C=O)C(N)[SiH2]CCl,1.79 ± 0.03
NC[NH+](C=O)C(N)[SiH-]CCl,4.53 ± 0.03

isomer,energy
CSCC(=O)C(O)C(=O)O,0.00
CS(=O)CC(=O)C(O)C=O,1.50 ± 0.03
CS(=O)/C=C(\O)C(O)C=O,1.64 ± 0.03
C[S+](O)/C=C(\[O-])C(O)C=O,2.01 ± 0.03
C[S+](O)CC(=O)/C(O)=C\[O-],2.47 ± 0.03
[CH2-][S+](O)CC(=O)C(O)C=O,2.87 ± 0.03

isomer,energy
O=C(CO)Cc1ccc(Cl)cc1,0.00
O=C1COC2(C=CC(Cl)=CC2)C1,1.09 ± 0.04
O=C(/C=C1/C=CC(Cl)=CC1)CO,1.09 ± 0.04
O=C1CO[C@@H]2C=C(Cl)C=C[C@H]2C1,1.16 ± 0.04

isomer,energy
CC(=O)C(O)C(=O)CB(O)O,0.00
O=CCC(O)C(=O)CB(O)O,0.21 ± 0.03
O=C(CB(O)O)[C@@H](O)[C@H]1CO1,1.30 ± 0.03

isomer,energy
CC(=O)C(O)C(=O)CCCl,0.00
C/C(O)=C(\O)C(=O)CCCl,0.09 ± 0.03
CC(=O)/C(O)=C(\O)CCCl,0.12 ± 0.03
CC(=O)C(O)/C(O)=C/CCl,0.48 ± 0.03
C[C@@]1(O)O[C@@H]1C(=O)CCCl,0.79 ± 0.03
C[C@@]1(O)O/C(=C\CCl)[C@@H]1O,1.02 ± 0.03
C=C1O[C@@](O)(CCCl)[C@H]1O,1.16 ± 0.03